Loss of methylamine, calculated (electronic energies, gas phase; products apart; closed-shell steps only; from a machine-learned potential, ±0.02 eV)

(reaction energy; eV)
COC(O)(CN)C1=CC1 | CN.COC(=O)C1=CC1 | 0.18
CC/C(C)=C\SNC | C=C(C=S)CC.CN | 0.48
NCS[C@@H]1C[C@@H]1F | CN.FC1CC1=S | 1.52
CCCC(CN)NPO | CCC/C=N\PO.CN | 1.32
CC/C(C)=C\SNC | C/C=C(\C)C=S.CN | 0.35